Isomers by computed energy, kJ/mol (electronic energies, gas phase; best shapes found)

N#C/N=C\N1C=COC1  0
N=C1N=CN2COC=C12  3 ± 3
C1=N/C=C\OC/N=C\N=1  67 ± 3
C1=N[C@@H]2OCN3[C@@H]2[C@H]3N=1  175 ± 3
C1=N/C=C\OC/N=C/N=1  185 ± 3
C=[O+][CH-]/C=N/C=N\C#N  185 ± 3
N#C/N=C\[N+]1=COC[CH-]1  192 ± 9